Lowest calculated barriers found (gas phase, no zero-point energy; reactants and products apart; closed-shell steps only; from a machine-learned potential)

Reactant: C=COC(/C=C\F)C(=O)O
Product: O=CCC(F)/C=C/C(=O)O
Barrier: 27.1 ± 0.7 kcal/mol
Reaction energy: -24.4 ± 0.7 kcal/mol

Reactant: C=COC(/C=C\F)C(=O)O
Product: O=CCO/C(O)=C\C=C/F
Barrier: 42.8 ± 0.7 kcal/mol
Reaction energy: +9.9 ± 0.7 kcal/mol

Reactant: C=COC(/C=C\F)C(=O)O
Product: C=CO/C=C/CF.O=C=O
Barrier: 49.5 ± 0.7 kcal/mol
Reaction energy: -10.6 ± 0.7 kcal/mol

Reactant: C=COC(/C=C\F)C(=O)O
Product: C=C=O.O=C(O)/C=C/CF
Barrier: 49.5 ± 0.7 kcal/mol
Reaction energy: -1.5 ± 0.7 kcal/mol

Reactant: C=COC(/C=C\F)C(=O)O
Product: CC=O.O=C(O)C=C=CF
Barrier: 53.2 ± 0.8 kcal/mol
Reaction energy: +17.1 ± 0.7 kcal/mol

Reactant: C=COC(/C=C\F)C(=O)O
Product: C=COC(/C=C\F)=C(O)O
Barrier: 73.7 ± 0.7 kcal/mol
Reaction energy: +16.6 ± 0.7 kcal/mol


Reactant: CCP(C)/C=C\OC
Product: C=C.COC/C=P/C
Barrier: 57.3 ± 0.6 kcal/mol
Reaction energy: +33.4 ± 0.6 kcal/mol


Reactant: C=C(Cl)C1C=N1.CNC1C=C1N
Product: CNC1=C[C@@]1(N)C[C@@H](Cl)[C@@H]1C=N1
Barrier: 29.2 ± 0.9 kcal/mol
Reaction energy: -28.2 ± 0.8 kcal/mol

Reactant: C=C(Cl)C1C=N1.CNC1C=C1N
Product: CN[C@@H]1C(=N)[C@H]1[C@@](C)(Cl)[C@H]1C=N1
Barrier: 37.0 ± 0.8 kcal/mol
Reaction energy: -36.7 ± 0.8 kcal/mol


Reactant: C=C(C/C=C(/C)O)OCC
Product: CCOC1(C)CC=C(C)O1
Barrier: 38.1 ± 0.4 kcal/mol
Reaction energy: -12.0 ± 0.4 kcal/mol

Reactant: C=C(C/C=C(/C)O)OCC
Product: CCO[C@H]1C[C@H](C(C)=O)C1
Barrier: 61.8 ± 0.4 kcal/mol
Reaction energy: +0.2 ± 0.4 kcal/mol

Reactant: C=C(C/C=C(/C)O)OCC
Product: CCO[C@@]12C[C@@H]1[C@](C)(O)C2
Barrier: 70.5 ± 0.4 kcal/mol
Reaction energy: +21.2 ± 0.4 kcal/mol

Reactant: C=C(C/C=C(/C)O)OCC
Product: C#CC/C=C(/C)O.CCO
Barrier: 83.7 ± 0.4 kcal/mol
Reaction energy: +37.4 ± 0.4 kcal/mol

Reactant: C=C(C/C=C(/C)O)OCC
Product: C#COCC.C=CC(C)O
Barrier: 90.2 ± 0.4 kcal/mol
Reaction energy: +59.3 ± 0.4 kcal/mol


Reactant: CC(C)[C@@H](F)O[C@@H](N)O
Product: CC(C)C(O)F.NC=O
Barrier: 34.3 ± 0.6 kcal/mol
Reaction energy: +0.8 ± 0.6 kcal/mol

Reactant: CC(C)[C@@H](F)O[C@@H](N)O
Product: CC(C)C(F)OC=O.N
Barrier: 39.9 ± 0.6 kcal/mol
Reaction energy: +2.9 ± 0.6 kcal/mol

Reactant: CC(C)[C@@H](F)O[C@@H](N)O
Product: CC(C)C(F)OC=N.O
Barrier: 54.1 ± 0.6 kcal/mol
Reaction energy: +12.6 ± 0.6 kcal/mol

Reactant: CC(C)[C@@H](F)O[C@@H](N)O
Product: CC(C)=COC(N)O.F
Barrier: 57.5 ± 0.6 kcal/mol
Reaction energy: +20.5 ± 0.6 kcal/mol


Reactant: O=C1CC=CCC1=S
Product: O=C1CC=CC=C1S
Barrier: 53.9 ± 0.6 kcal/mol
Reaction energy: -12.2 ± 0.6 kcal/mol

Reactant: O=C1CC=CCC1=S
Product: O=C1C=C[C@@H]2C[C@]12S
Barrier: 62.9 ± 2.1 kcal/mol
Reaction energy: +4.2 ± 0.6 kcal/mol

Reactant: O=C1CC=CCC1=S
Product: OC1=CC=CCC1=S
Barrier: 64.1 ± 0.6 kcal/mol
Reaction energy: -9.8 ± 0.6 kcal/mol

Reactant: O=C1CC=CCC1=S
Product: OC12CC=CC=C1S2
Barrier: 65.3 ± 0.6 kcal/mol
Reaction energy: +24.0 ± 0.6 kcal/mol

Reactant: O=C1CC=CCC1=S
Product: C=C/C=C\C(=S)C=O
Barrier: 76.5 ± 0.7 kcal/mol
Reaction energy: +16.7 ± 0.6 kcal/mol

Reactant: O=C1CC=CCC1=S
Product: O=CC1C=CCC1=S
Barrier: 104.6 ± 0.6 kcal/mol
Reaction energy: +2.7 ± 0.6 kcal/mol


Reactant: C=NN(CCl)P(N)C(C)N
Product: CC(N)[PH]1(N)C=NN1CCl
Barrier: 59.2 ± 0.8 kcal/mol
Reaction energy: +22.1 ± 0.7 kcal/mol

Reactant: C=NN(CCl)P(N)C(C)N
Product: CC(N)P1NCNN1CCl
Barrier: 60.8 ± 0.7 kcal/mol
Reaction energy: -6.1 ± 0.7 kcal/mol


Reactant: C=C(CS)NO.CC1=C(Br)[SiH2]1
Product: C[C@@]1(C/C(CS)=N\O)[SiH2][C@H]1Br
Barrier: 29.5 ± 0.8 kcal/mol
Reaction energy: -34.6 ± 0.8 kcal/mol


Reactant: C=COC(/C=C/[SiH3])C(=O)OC
Product: COC(=O)/C=C/C([SiH3])CC=O
Barrier: 28.7 ± 0.8 kcal/mol
Reaction energy: -19.9 ± 0.8 kcal/mol

Reactant: C=COC(/C=C/[SiH3])C(=O)OC
Product: C=C=O.COC(=O)/C=C/C[SiH3]
Barrier: 48.9 ± 0.8 kcal/mol
Reaction energy: -0.6 ± 0.8 kcal/mol

Reactant: C=COC(/C=C/[SiH3])C(=O)OC
Product: CC=O.COC(=O)C=C=C[SiH3]
Barrier: 56.4 ± 0.8 kcal/mol
Reaction energy: +10.4 ± 0.8 kcal/mol


Reactant: C=COC(/C=C/C(N)=O)c1ccncc1
Product: NC(=O)/C=C/C=C1/C=CN=CC1CC=O
Barrier: 36.3 ± 1.1 kcal/mol
Reaction energy: +4.5 ± 1.1 kcal/mol

Reactant: C=COC(/C=C/C(N)=O)c1ccncc1
Product: C=C.NC(=O)/C=C/C(=O)c1ccncc1
Barrier: 68.3 ± 1.1 kcal/mol
Reaction energy: +3.7 ± 1.1 kcal/mol


Reactant: C=COC/C=C/C(=C)C
Product: C=CC(CC=O)C(=C)C
Barrier: 38.4 ± 0.4 kcal/mol
Reaction energy: -11.3 ± 0.4 kcal/mol

Reactant: C=COC/C=C/C(=C)C
Product: C=COCC1C=C(C)C1
Barrier: 45.4 ± 0.4 kcal/mol
Reaction energy: +8.9 ± 0.4 kcal/mol

Reactant: C=COC/C=C/C(=C)C
Product: C=C=CC(=C)C.CC=O
Barrier: 61.2 ± 0.4 kcal/mol
Reaction energy: +17.1 ± 0.4 kcal/mol

Reactant: C=COC/C=C/C(=C)C
Product: CC1=C=CCOC(C)C1
Barrier: 83.4 ± 0.4 kcal/mol
Reaction energy: +10.9 ± 0.4 kcal/mol

Reactant: C=COC/C=C/C(=C)C
Product: C=C(C)C1=CCOC1C
Barrier: 90.4 ± 0.4 kcal/mol
Reaction energy: -18.5 ± 0.4 kcal/mol


Reactant: C[C@@H]1CNC[C@](N)(O)C1
Product: CC1CNCC(=O)C1.N
Barrier: 42.2 ± 0.6 kcal/mol
Reaction energy: +10.7 ± 0.6 kcal/mol

Reactant: C[C@@H]1CNC[C@](N)(O)C1
Product: CC1CNCC(=N)C1.O
Barrier: 58.6 ± 0.6 kcal/mol
Reaction energy: +14.0 ± 0.6 kcal/mol